Computed reactions and their energies (gas phase, no zero-point energy; relative to separate molecules; ±0.8 kcal/mol)

{"reactant": "C=NC1[BH-]2C=[N+]21.S=C1OC=C1Cl", "reactions_kcal_mol": [{"product": "ClC1=C2OC1CN(C1[BH-]3C=[N+]31)S2", "reaction_energy": 9.6, "type": "[4+2] cycloaddition"}]}